Computed reactions and their energies (gas phase, no zero-point energy; reactants and products apart; ±3 kJ/mol)

product, reaction energy (kJ/mol)

Start: C=[N+](C)[O-].COCOCS
C=NC.COCOCSO	-86
C=NC.COCOC[SH]=O	-21
COCOCON(C)CS	-59
COCON(C)COCS	-50
Start: C=[N+](C)[O-].COCOCC(=O)OC
COC(=O)COCOCCN(C)O	-82
C=[N+]([CH2-])OC(=O)COCOC.CO	+189
COCOCC(=O)OCN(C)OC	-40